Computed barriers and reaction energies (electronic energies, gas phase; products apart; closed-shell steps only; machine-learned potential)

CC(C)C(C)([OH:1])[SiH2:2]S → CC(C)[C@]1(C)[O:1][Si@H:2]1S.[H:3][H:4] (loss of hydrogen): broken O1–H3, Si2–H4; formed O1–Si2, H3–H4; Ea = 59 ± 1 kcal/mol; reaction energy 17 ± 1 kcal/mol

CC(C)[C:1](C)(O)[SiH2:2][SH:3] → CC(C)[CH:1](C)O.[SiH2:2]=[S:3] (fragmentation): broken C1–Si2, S3–H4; formed C1–H4; Ea = 59 ± 1 kcal/mol; reaction energy 23 ± 1 kcal/mol

CC(C)[C:1](C)([OH:2])[SiH2:3]S → CC(C)[C:1](C)=[O:2].[H:4][H:5].[SH+]=[SiH-:3] (fragmentation): broken C1–Si3, O2–H4, Si3–H5; formed H4–H5; Ea = 69 ± 1 kcal/mol; reaction energy 57 ± 1 kcal/mol

CC(C)[C:1]([SiH2]S)([CH3:2])[OH:3] → CC(C)[C:1]([SiH2]S)=[O:3].[CH4:2] (loss of methane): broken C1–C2, O3–H4; formed C2–H4; Ea = 86 ± 2 kcal/mol; reaction energy 10 ± 1 kcal/mol

C[CH:1](C)[C:2](C)([SiH2]S)[OH:3] → C[C:2]([SiH2]S)=[O:3].C[CH2:1]C (fragmentation): broken C1–C2, O3–H4; formed C1–H4; Ea = 86 ± 1 kcal/mol; reaction energy 13 ± 1 kcal/mol